Calculated reactions, lowest barriers found (gas phase, electronic energies; reactants and products apart; closed-shell steps only; machine-learned potential, ±2 kJ/mol)

reactant: BN(OC)C(C)(S)CN
product: COBNC(C)(S)CN
barrier: 348 kJ/mol
reaction energy: -327 kJ/mol


reactant: NC1(Cl)CN=COP1
product: Cl.N=C1CN=COP1
barrier: 122 kJ/mol
reaction energy: +82 kJ/mol

reactant: NC1(Cl)CN=COP1
product: Cl.NC1=CN=COP1
barrier: 140 kJ/mol
reaction energy: +64 kJ/mol

reactant: NC1(Cl)CN=COP1
product: NC1(CCl)N=COP1
barrier: 234 kJ/mol
reaction energy: 0 kJ/mol

reactant: NC1(Cl)CN=COP1
product: [C-]#[N+]CC(N)(Cl)PO
barrier: 239 kJ/mol
reaction energy: +75 kJ/mol

reactant: NC1(Cl)CN=COP1
product: C=NC/C(N)=[P+](/[O-])Cl
barrier: 271 kJ/mol
reaction energy: -20 kJ/mol

reactant: NC1(Cl)CN=COP1
product: N=C(CNC=O)PCl
barrier: 275 kJ/mol
reaction energy: -31 kJ/mol


reactant: CC1=C(CS)O1.NC(=O)ONO
product: CC1=C(CS)O1.N=O.NC(=O)O
barrier: 43 kJ/mol
reaction energy: -17 kJ/mol

reactant: CC1=C(CS)O1.NC(=O)ONO
product: CC1=C(CSC(N)(O)ONO)O1
barrier: 131 kJ/mol
reaction energy: +16 kJ/mol